Isomers, calculated energies in kcal/mol (electronic energies, gas phase; best shapes found)

CC(O)(CS)C(=O)NN < CC(O)(CS)/C(O)=N/N < C/C(=C\S)C(O)(O)NN < C/C(=C/S)C(O)(O)NN < C=C(CS)C(O)(O)NN < C[C@]1(CS)O[C@@]1(O)NN
0.0, 8.2 ± 0.6, 19.2 ± 0.6, 20.7 ± 0.6, 22.6 ± 0.6, 33.0 ± 0.6

CC[C@H](N)C#C[C@H](C)O < CC[C@@H]1N/C1=C/[C@H](C)O < CCC([NH3+])C#C[C-](C)O
0.0, 6.0 ± 0.6, 56.4 ± 0.6

C=NNC1=C(Cl)CC1Cl < C=C(Cl)C(=C/Cl)/N=N/C < C/N=N/C1=C(Cl)CC1Cl < CN/N=C1/C(Cl)=CC1Cl < CN/N=C1\C(Cl)=CC1Cl < CN1N=C2[C@H](Cl)C[C@@]21Cl
0.0, 0.4 ± 0.6, 1.3 ± 0.6, 2.4 ± 0.6, 4.2 ± 0.6, 31.7 ± 0.6

Cc1c[nH]cc1C=O < C#C/C(C)=C\NC=O < CC1=C2COC2N=C1 < CC1=CNC2OC=C12 < C/C(C=N)=C1/C=[O+][CH-]1
0.0, 35.4 ± 0.6, 61.3 ± 0.6, 66.5 ± 0.6, 108.5 ± 2.4

C=C(C)C(=C)CC(C)=C(Cl)Cl < CC(CC1=C(C)CC1)=C(Cl)Cl < CCC(C)=C=CC(C)=C(Cl)Cl < C=C1CC[C@]12C[C@]2(C)C(Cl)Cl < C[C@]12CC[C@]13C[C@]3(C)C2(Cl)Cl
0.0, 6.6 ± 0.8, 8.9 ± 0.8, 12.4 ± 0.8, 20.5 ± 0.8

CC1CCSC1(C)C < CC(C)C(C)CC=S < C=C(C)C(C)CCS < C=CC(C)C(C)(C)S
0.0, 19.5 ± 0.6, 19.6 ± 0.6, 20.4 ± 0.6

CC#CCOP(=O)([O-])OC < C[C-]=C1COP(=O)(O)OC1 < COP1(=O)OC[C-]=C(C)O1
0.0, 22.0 ± 0.7, 23.9 ± 0.7

N=CC/C=C/F < F[C@H]1N[C@@H]2C[C@H]12 < NC(F)C1C=C1
0.0, 16.8 ± 0.4, 27.3 ± 0.4

C=C(C)C/C(C=O)=N/S < C=C1COC/C(=N\S)C1 < C=C1COC/C(=[NH+]\[S-])C1
0.0, 0.2 ± 0.6, 4.2 ± 0.6

C/C=C(/C=O)C(C)=N < C=C(N)/C(C=O)=C\C < CC=C=C(C)NC=O < C=C1NC(O)/C1=C/C < C=CC1=C(C)NC1O
0.0, 2.0 ± 0.6, 9.3 ± 0.6, 19.7 ± 0.6, 22.6 ± 0.6